Calculated relative energies of isomers, kcal/mol (electronic energies, gas phase; best shapes found)

CC1=C([O-])CCC=[S+]1 < C=C=C1CCC(S)O1 < C[C@]12[C]O[C@H](CC1)S2 < CC1=C2CCC(O2)S1 < C/C([S-])=C1\CCC=[O+]1
0, 15 ± 1, 24 ± 1, 26 ± 1, 27 ± 2

---

C#COCCC(=O)SC < C#COCCC(=S)OC < C#COC/C=C(\O)SC
0, 14 ± 1, 18 ± 1

---

CC(C)C(C)(Br)C(=O)Cl < C[C@H]1CO[C@@H](C)[C@@]1(Cl)Br ≈ C[C@H]1CO[C@H](Cl)[C@]1(C)Br < C=C(C)[C@@](C)(Br)[C@H](O)Cl
0, 11 ± 1, 11 ± 1, 18 ± 1

---

CC(=S)N1POCC1=S < CC(=S)N1POC=C1S < CC1=[N+]2[P-]OCC2SS1 < CC1=[N+]2C([S-])COP2S1 < CC([S-])[N+]1=POCC1=S < C=C([S-])[N+]1=C(S)COP1 < CC(=S)[N+]1=C(S)CO[P-]1
0, 13 ± 1, 24 ± 1, 26 ± 1, 31 ± 2, 32 ± 1, 41 ± 2

---

CCCCC/C(=N/C)OC < C=NC(C)(CCCC)OC < CCCCC1(OC)CN1C < [CH2-]/[N+](C)=C(\CCCC)OC
0, 6 ± 1, 23 ± 1, 47 ± 1

---

O[C@@H]1C[C@@H](F)CO1 ≈ O[C@H]1CO[C@H](F)C1 < O[C@H]1COC[C@@H]1F < O=CCOCCF ≈ COCC(F)C=O
0, 0, 10 ± 1, 22 ± 1, 22 ± 1

---

C#CC1=C(C)OCC1 < C=C=C1CCOC1=C < C=CC1=C=COCC1 < C#CC(=C=C)CCO
0, 4 ± 1, 29 ± 1, 32 ± 1

---

N#CC1=NNCN1 < N#CC1=N[NH2+]C[N-]1 < N#CC1=[NH+]C[N-]N1 < C=[NH+][C-](C#N)N=N < N#C[C-]1N=NC[NH2+]1 < N#C[C-]1NNC=[NH+]1
0, 21 ± 1, 24 ± 1, 30 ± 1, 36 ± 1, 42 ± 1

---

O=C(Cl)C1CCOP1 ≈ C[C@H]1[C@H](C(=O)Cl)P1O < C[C@H]1[C@@H](C(=O)Cl)P1O < C=CC(PO)C(=O)Cl < C=C[C@H](P=O)[C@H](O)Cl
0, 0, 2 ± 1, 10 ± 1, 17 ± 1

---

CC(N)(C=O)CO < COC(O)C(C)=N < CC(=N)COCO < C[C@]1(N)CO[C@@H]1O
0, 6 ± 1, 9 ± 1, 13 ± 1